Isomers by computed energy, kJ/mol (gas phase, electronic energies; best shapes found; from a machine-learned potential)

CC(=S)/C=C(/C)F < CC(F)/C=C\C=S < CC(F)/C=C1\CS1 < CC(F)C#CCS
0, 31 ± 2, 62 ± 2, 106 ± 2

CC1(F)CC(=O)CN1 < CC1(F)CC(O)=CN1 < CC(C)(F)NC=C=O < C=C(O)[CH-]/[NH+]=C(/C)F
0, 58 ± 2, 105 ± 2, 237 ± 2

NC(=C=O)C(=O)SO < NOC(C=C=O)=S=O < NOC(=C=C=O)SO < OSC1=C=C(O)NO1
0, 205 ± 2, 234 ± 2, 276 ± 2

C/C=C(\C=O)CF < O=CC/C=C/CF < C=C/C(=C/O)CF < OC1CC=C1CF < FC[C@]12CC[C@H]1O2
0, 21 ± 2, 38 ± 2, 85 ± 2, 123 ± 2

C[C@H](CF)C1=NCO[C@]12CO2 < C[C@H](CF)/C(=N\C=O)[C@H]1CO1 ≈ C=C([O-])/C(=[NH+]/C=O)C(C)CF < CC(CF)/C(NC=O)=C1/CO1 < C/C(CF)=C1\N[C@H](O)[C@@]12CO2
0, 23 ± 3, 23 ± 3, 30 ± 3, 85 ± 3

CC1(C)OCC(=C(F)F)O1 < C=C(C)OC(CO)=C(F)F < CC1=[O+][C-](CO)C(F)(F)C1
0, 71 ± 3, 134 ± 3

C/C=C1\C=C(Cl)C(=S)O1 < C/C=C(\C=O)C(Cl)=C=S < C[C@H]1C2=C(Cl)C(=S)O[C@@H]21 < CC1=C2C(Cl)=C(S)OC12
0, 105 ± 3, 229 ± 3, 291 ± 3

C[C@@H]1C[C@@H](N)O[C@@H]1O < C[C@]1(O)CO[C@H](N)C1 < CC(C)(O)COC=N < COC(N)CC(C)=O < CC(=O)COC(C)N < CC(O)(CO)CC=N < CC(O)(/C=C/N)CO
0, 28 ± 2, 41 ± 2, 52 ± 2, 53 ± 2, 54 ± 2, 72 ± 2

C[C@H]1CC=C[C@](C)(O)C1=S < CC(=O)/C=C\CC(C)C=S < C=CCC(C)C(=S)C(C)=O < CCC/C=C\C1(C)OC1=S
0, 41 ± 3, 44 ± 3, 115 ± 3

CNC=C=C(C)C#N < CN[C]/C=C(/C)C#N < CC1=C=CN(C)C1=N
0, 52 ± 2, 129 ± 9